Calculated reactions (electronic energies, gas phase; closed-shell steps only; ±1.8 kJ/mol)

Start: Nc1ccc(/C=C/CC=O)cc1

| product | barrier (kJ/mol) |
|---|---|
| N=C1C=CC(/C=C/CC=O)=CC1 | 338 |

Start: Cc1ccc(CC(=O)Br)cc1

| product | barrier (kJ/mol) |
|---|---|
| Br.Cc1ccc(C=C=O)cc1 | 170 |
| Cc1ccc(/C=C(/O)Br)cc1 | 308 |

Start: C#CCC(=O)Br

| product | barrier (kJ/mol) |
|---|---|
| Br.C#CC=C=O | 191 |
| Brc1ccco1 | 295 |
| C#C/C=C(/O)Br | 298 |
| C=C=CC(=O)Br | 306 |
| BrC1C=C=CO1 | 333 |